Calculated barriers (gas phase, electronic energies; from a machine-learned potential, ±0.5 kcal/mol)

reaction, barrier (kcal/mol)
C#C/C(O)=C(\C)OC>>CO[C@@]1(C)C2=C[C@@]21O  54
C#C/C(O)=C(\C)OC>>C=C=C(O)C1(C)CO1  84